Easiest reactions found, calculated (gas phase, no zero-point energy; products apart; from a machine-learned potential)

Reactions of C=C=N[C@@]12C[C@@H]1NCO2
- C=C/N=C1/CC=NCO1: barrier 42.2 ± 0.6 kcal/mol; reaction energy -33.5 ± 0.6 kcal/mol
- C1NC2=C(C2)O1.CC#N: barrier 64.2 ± 0.7 kcal/mol; reaction energy +43.1 ± 0.6 kcal/mol
- C=C=NC1CC=NCO1: barrier 66.2 ± 2.1 kcal/mol; reaction energy -19.2 ± 0.6 kcal/mol
- C#C/N=C1/CCNCO1: barrier 77.5 ± 0.7 kcal/mol; reaction energy -9.0 ± 0.6 kcal/mol
- C=C=NC1=CC1NCO: barrier 83.2 ± 0.7 kcal/mol; reaction energy +32.1 ± 0.6 kcal/mol
- C=C=NC1(C)C=NCO1: barrier 84.9 ± 0.6 kcal/mol; reaction energy -23.2 ± 0.7 kcal/mol